Addition, calculated (gas phase, electronic energies; relative to separate molecules; closed-shell steps only; machine-learned potential, ±0.8 kcal/mol)

barrier, reaction energy in kcal/mol
- CC1N=C1C#N.O=NC1NN1 → CC1N=C1C(=N)ON=C1NN1: 40.7, -16.1
- CC(=O)C(O)P.N=C=C(N)O → C[C@@](O)(C(=N)C(=N)O)[C@@H](O)P: 20.7, -39.5
- C/N=C(/S)N=N.CC(Br)=C=CS → C/N=C(/S)NN/C(C=S)=C(/C)Br: 27.2, -38.1
- O=C(F)NO.ONCC1CC1 → ONC(O)(F)N(O)CC1CC1: 29.5, -2.0
- C1OC12CP2.CC(F)=C=C=O → C/C(F)=C(/C=O)P1CC12CO2: 40.4, -38.0
- C#CC(C)C#C.N=CC(O)Br → C#C[C@@H](C)C(=C)O[C@@H](Br)C=N: 53.3, -27.6
- C=CCSCBr.SC1OCNS1 → C[C@@H](CSCBr)S[C@H]1OCNS1: 59.8, -22.4
- C#CCC(C)O.CNC(=O)SN → C/N=C(\O/C=C/CC(C)O)SN: 55.2, -2.4
- CC1CNOP1.CN=C=NOC → CO/N=C\N(C)P1ONCC1C: 34.9, -45.2
- FC1C=NNC1.NPSC1CN1 → NP(S[C@@H]1CN1)[C@@H]1NNC[C@H]1F: 73.6, -18.6
- C=C1CC=NC1.CC(=S)CNO → CC(=S)CN(O)C1(C)CC=NC1: 53.7, -24.1
- BC=C.CCN1SC1=O → C=CBOC1SN1CC: 9.4, -51.4
- C/N=C(\F)OC.C=C(N)CN → C=N[C@@](F)(C[C@H](N)CN)OC: 35.7, -11.5
- C/C=C(/Cl)CN.CCC([SiH3])S → CC[C@@H](S)[SiH2][C@H](C)[C@H](Cl)CN: 58.2, -29.0
- CC1=CSSC1.OCOCC=S → C=C1CSS[C@@H]1[C@@H](S)COCO: 21.4, -22.8